Computed reactions, easiest found (electronic energies, gas phase; products apart; closed-shell steps only; machine-learned potential)

{
  "reactant": "C[C@]1(Cl)CC[C@@H](CO)CO1",
  "reactions_kj_mol": [
    {
      "product": "CC(=O)CCC(CO)CCl",
      "reaction_energy": 17,
      "barrier": 289,
      "error": 3
    },
    {
      "product": "C=C1CCC(C)(Cl)OC1.O",
      "reaction_energy": 48,
      "barrier": 307,
      "error": 3,
      "type": "loss of water"
    },
    {
      "product": "C=C(Cl)CCC(CO)CO",
      "reaction_energy": 89,
      "barrier": 328,
      "error": 3
    },
    {
      "product": "C/C(Cl)=C/CC(CO)CO",
      "reaction_energy": 76,
      "barrier": 363,
      "error": 3
    },
    {
      "product": "C=O.CC1(Cl)CCCCO1",
      "reaction_energy": 82,
      "barrier": 399,
      "error": 3,
      "type": "loss of formaldehyde"
    },
    {
      "product": "C[C@]1(Cl)CCC[C@@H](O)CO1",
      "reaction_energy": 11,
      "barrier": 451,
      "error": 3
    },
    {
      "product": "C[C@]1(Cl)CC[C@@H](O)CCO1",
      "reaction_energy": 7,
      "barrier": 458,
      "error": 3
    }
  ]
}
{
  "reactant": "ClC[C@H]1C[C@H]2CCC[C@@H]1C2",
  "reactions_kj_mol": [
    {
      "product": "C=C1C[C@H]2CCC[C@@H]1C2.Cl",
      "reaction_energy": 69,
      "barrier": 240,
      "error": 3,
      "type": "loss of hydrogen chloride"
    }
  ]
}
{
  "reactant": "CC1OC(=O)C1=C=O",
  "reactions_kj_mol": [
    {
      "product": "CC=C=C=O.O=C=O",
      "reaction_energy": -1,
      "barrier": 153,
      "error": 1,
      "type": "retro-[2+2] cycloaddition"
    },
    {
      "product": "CC=O.O=C=C=C=O",
      "reaction_energy": 50,
      "barrier": 193,
      "error": 1,
      "type": "retro-[2+2] cycloaddition"
    },
    {
      "product": "C=COC(=O)C#CO",
      "reaction_energy": 152,
      "barrier": 288,
      "error": 1
    },
    {
      "product": "CC(=O)C(=C=O)C=O",
      "reaction_energy": -36,
      "barrier": 328,
      "error": 1
    }
  ]
}